Easiest reactions found, calculated (electronic energies, gas phase; reactants and products apart; closed-shell steps only)

Reactant: C=C(C=O)N=N.C=C(CO)CF
Product: O=CC1=NNCC(CO)(CF)C1
Reaction energy: -55 ± 1 kcal/mol
Barrier: 22 ± 1 kcal/mol

Reactant: C=C(C=O)N=N.C=C(CO)CF
Product: N=NC1=COC(CO)(CF)CC1
Reaction energy: -38 ± 1 kcal/mol
Barrier: 24 ± 1 kcal/mol

Reactant: C=C(C=O)N=N.C=C(CO)CF
Product: C=C(N=N)C(O)C/C(=C/F)CO
Reaction energy: -16 ± 1 kcal/mol
Barrier: 34 ± 1 kcal/mol

* * *

Reactant: CC(=S)C[C@]1(C)CO[C@H]1C
Product: C=CC(C)(CO)CC(C)=S
Reaction energy: -4 ± 1 kcal/mol
Barrier: 65 ± 1 kcal/mol

* * *

Reactant: C#C[C@H]1[C@@H](C)[C@]1(C)N=C
Product: C=C=CC(C)(C=C)N=C
Reaction energy: -3 ± 1 kcal/mol
Barrier: 39 ± 1 kcal/mol

Reactant: C#C[C@H]1[C@@H](C)[C@]1(C)N=C
Product: C=C=CC(C)C(=C)N=C
Reaction energy: -7 ± 1 kcal/mol
Barrier: 41 ± 1 kcal/mol

* * *

Reactant: CCC1ON(C)C=C1C
Product: C=N/C=C(/C)C(O)CC
Reaction energy: -27 ± 1 kcal/mol
Barrier: 57 ± 1 kcal/mol

Reactant: CCC1ON(C)C=C1C
Product: C=C.CC1=CON(C)C1
Reaction energy: +29 ± 1 kcal/mol
Barrier: 68 ± 1 kcal/mol

Reactant: CCC1ON(C)C=C1C
Product: CCC1=C(C)[CH-][NH+](C)O1
Reaction energy: +52 ± 1 kcal/mol
Barrier: 68 ± 1 kcal/mol

* * *

Reactant: CCC/C(=C\C=O)CO
Product: C[C@H]1C[C@@]1(/C=C\O)CO
Reaction energy: +15 ± 1 kcal/mol
Barrier: 63 ± 1 kcal/mol

Reactant: CCC/C(=C\C=O)CO
Product: C=CC.O=C/C=C/CO
Reaction energy: +25 ± 1 kcal/mol
Barrier: 74 ± 2 kcal/mol

Reactant: CCC/C(=C\C=O)CO
Product: CCCC(=C=CO)CO
Reaction energy: +23 ± 1 kcal/mol
Barrier: 76 ± 1 kcal/mol

Reactant: CCC/C(=C\C=O)CO
Product: CCCC(=C/O)/C=C/O
Reaction energy: +4 ± 1 kcal/mol
Barrier: 91 ± 1 kcal/mol

* * *

Reactant: CC=C=CN=O.S=NN1OC2=C1CC2
Product: C/C=C1/C=NOSN1N1OC2=C1CC2
Reaction energy: -56 ± 1 kcal/mol
Barrier: 13 ± 1 kcal/mol